Substituent effects on [R]C=O with hydrogen fluoride (addition), computed (gas phase, electronic energies; relative to separate molecules; lowest routes found; ±1.8 kJ/mol)

R = fluoromethyl: F.O=CCF → OC(F)CF

| R | barrier relative to R = H (kJ/mol) | reaction energy (kJ/mol) |
|---|---|---|
| cyclobutyl | -12 | -48 |
| isopropyl | -10 | -48 |
| phenoxy | -7 | -14 |
| phenyl | -4 | -25 |
| 4-chlorophenyl | -4 | -26 |
| 2-furyl | -3 | -27 |
| 2-hydroxyethyl | -2 | -44 |
| isopropenyl | -2 | -27 |
| H | 0 | -46 |
| 4-cyanophenyl | 0 | -31 |
| aminomethyl | 1 | -61 |
| 4-pyridyl | 1 | -33 |
| oxiranyl | 1 | -54 |
| acetyl | 5 | -56 |
| formyl | 6 | -55 |
| fluoromethyl | 7 | -56 |
| ethynyl | 8 | -40 |
| methoxycarbonyl | 8 | -62 |
| carboxy | 16 | -55 |
| fluoro | 17 | -31 |
| cyano | 17 | -48 |
(R = H: 147 kJ/mol)